Calculated reaction energies (gas phase, no zero-point energy; relative to separate molecules; products apart, ions in contact; closed-shell steps only; from a machine-learned potential)

reaction, reaction energy (kcal/mol)
N#CC1(O)COPS1 >> N#CC(=O)COPS  +7 ± 1
N#CC1(O)COPS1 >> N=C=C(O)COP=S  +19 ± 1
N#CC1(O)COPS1 >> OC1=C=NSPOC1  +46 ± 1
N#CC1(O)COPS1 >> OC12[C]NP(OC1)S2  +16 ± 1
N#CC1(O)COPS1 >> O=C1COPS1.[C-]#[NH+]  +26 ± 1
N#CC1(O)COPS1 >> N#CC(=S)COPO  +4 ± 1
N#CC1(O)COPS1 >> N#C/C(O)=C\OPS  +12 ± 1
N#CC1(O)COPS1 >> N=C1P2OCC1(O)S2  +2 ± 1
C1=NC=NNC1.CC1C(=S)N1C >> C[C@@H]1N(C)[C@]12SN1C=N[C@H]2CN1  -11 ± 1
C1=NC=NNC1.CC1C(=S)N1C >> C1=NCC[NH+]=N1.CC1=C([S-])N1C  +39 ± 2
C1=NC=NNC1.CC1C(=S)N1C >> CN1C(=S)[C@@H]1C[C@H]1CNNC=N1  -18 ± 1
CC(F)SC#N.Nc1n[nH]cc1O >> C[C@@H](F)SC(=N)[C@H]1NN=C(N)C1=O  -8 ± 1
CC(F)SC#N.Nc1n[nH]cc1O >> CC(F)SC(=N)Oc1c[nH]nc1N  -11 ± 1
CC(F)SC#N.Nc1n[nH]cc1O >> C[C@@H](F)S/C=N/[C@]1(O)C=NN=C1N  +9 ± 1
CCCN(N)/C=N\C >> C=N/C=N/N.CCC  +11 ± 1